Computed reactions, easiest found (electronic energies, gas phase; reactants and products apart; closed-shell steps only)

Reactions of C#CC[SiH](N)CC
* C=C=C.CC[SiH]=N, Ea = 55 ± 1 kcal/mol   ΔE = 53 ± 1 kcal/mol
* C=C1C[Si]1(N)CC, Ea = 57 ± 1 kcal/mol   ΔE = 7 ± 1 kcal/mol

Reactions of CCNNC.S=C1CBNC1
* CCNN(C)SC1CBNC1, Ea = 45 ± 1 kcal/mol   ΔE = -13 ± 1 kcal/mol
* CCNN(C)C(=S)CBNC, Ea = 56 ± 1 kcal/mol   ΔE = -26 ± 1 kcal/mol

Reactions of C=C[C@]1(CF)CC[C@@H]1S
* C/C=C(/CF)CCC=S, Ea = 30 ± 1 kcal/mol   ΔE = -4 ± 1 kcal/mol
* FC[C@]12CCS[C@H]1CC2, Ea = 57 ± 2 kcal/mol   ΔE = -20 ± 1 kcal/mol
* C=CC(C=S)(CC)CF, Ea = 71 ± 1 kcal/mol   ΔE = 0 ± 1 kcal/mol
* C=CC1(CF)C=CC1.S, Ea = 79 ± 1 kcal/mol   ΔE = 28 ± 1 kcal/mol